Calculated reaction energies (electronic energies, gas phase; relative to separate molecules; ±4 kJ/mol)

# BCC(=C)C=N.O=C=NC(=O)N=O
→ C=C(C=N)CBO/C=N/C(=O)N=O: reaction energy -153 kJ/mol